Computed reactions and their energies (gas phase, no zero-point energy; closed-shell steps only; ±0.6 kcal/mol)

From CC[C@@H]1C[C@]12C=CC=[S+]2
* CCC1CC2=CC=C[S+]21, ΔE +17.6 kcal/mol
* C[C@H]1CC[C@]12C=CC=[S+]2, ΔE +4.2 kcal/mol
* C[C@@H]1CC2=[S+]C=C[C@H]2C1, ΔE -6.7 kcal/mol

---

From [BH3-]OC(=[NH2+])Cc1ccc(C#N)cc1
* [BH3-][OH+]/C(N)=C/c1ccc(C#N)cc1, ΔE +31.5 kcal/mol
* [BH3-]OC1=[NH+][C@@H]2C=C(C#N)C=C[C@H]2C1, ΔE +29.3 kcal/mol